Calculated barriers (gas phase, electronic energies)

C1CC[C@@:2]2([PH2:1])[C@@H](C1)[S:3]2 → C1CC[C:2](=[PH:1])C([SH:3])C1 (rearrangement): broken P1-H4, C2-S3; formed S3-H4; activation energy 44.4 ± 0.6 kcal/mol

C1CC[C@:2]2([PH2:1])[C@H](C1)[S:3]2 → C1CC[C:2]2=[PH2:1][S:3]C2C1 ([1,2] shift of a group): broken C2-S3; formed P1-S3; activation energy 48.5 ± 2.1 kcal/mol

P[C@@:1]12CCCC[C@@H:2]1[S:3]2 → P[C:1]1=[C:2]([SH:3])CCCC1 (rearrangement): broken C1-S3, C2-H4; formed S3-H4; activation energy 51.2 ± 2.1 kcal/mol

C1CC[C@@H:3]2[C@:2]([PH2:1])(C1)[S:4]2 → C1CC[CH:3]([PH2:1])[C:2](=[S:4])C1 (rearrangement): broken P1-C2, C3-S4; formed P1-C3; activation energy 51.8 ± 2.1 kcal/mol

P[C@@:1]12[C@@H](CCC[CH2:2]1)[S:3]2 → P[C:1]1=[CH:2]CCCC1[SH:3] (rearrangement): broken C1-S3, C2-H4; formed S3-H4; activation energy 56.1 ± 0.6 kcal/mol

P[C@]12CCC[CH2:1][C@H:2]1[S:3]2 → PC1([SH:3])CCC[CH:1]=[CH:2]1 (rearrangement): broken C1-H4, C2-S3; formed S3-H4; activation energy 60.3 ± 0.6 kcal/mol